Easiest reactions found, calculated (gas phase, no zero-point energy; products apart; closed-shell steps only; machine-learned potential, ±0.5 kcal/mol)

Reactions of C=C(C#N)NC
* C/N=C(/C)C#N, ΔE -6 kcal/mol   activation energy 62 kcal/mol
* [CH-]=C(C#N)[NH2+]C, ΔE 59 kcal/mol   activation energy 67 kcal/mol
* C=C=NC.[C-]#[NH+], ΔE 46 kcal/mol   activation energy 72 kcal/mol
* C=C=C=N.C=N, ΔE 60 kcal/mol   activation energy 78 kcal/mol
* CNC1=C=NC1, ΔE 75 kcal/mol   activation energy 80 kcal/mol
* C=C1[C]NCN1, ΔE 33 kcal/mol   activation energy 81 kcal/mol

* * *

Reactions of CCC1=CCCC1(N)C=N
* CC[C@@]12C=CC[C@]1(N)[C@@H]2N, ΔE 12 kcal/mol   activation energy 43 kcal/mol
* CCC1=C(C=N)CC=C1.N, ΔE 8 kcal/mol   activation energy 56 kcal/mol
* CC=C=CCC/C(N)=C/N, ΔE 30 kcal/mol   activation energy 63 kcal/mol
* CC/C=C(/CC)C(=N)C=N, ΔE 12 kcal/mol   activation energy 97 kcal/mol
* C=N.CCC1=CCCC1=N, ΔE 18 kcal/mol   activation energy 100 kcal/mol

* * *

Reactions of NCC1([SiH3])CCO1
* C=C.NCC(=O)[SiH3], ΔE 8 kcal/mol   activation energy 63 kcal/mol
* OC1([SiH3])CCNC1, ΔE -19 kcal/mol   activation energy 63 kcal/mol
* NC/C([SiH3])=C\CO, ΔE -11 kcal/mol   activation energy 93 kcal/mol

* * *

Reactions of CC(O)COCS
* C=S.CC(O)CO, ΔE 18 kcal/mol   activation energy 41 kcal/mol
* C=CCOCS.O, ΔE 17 kcal/mol   activation energy 74 kcal/mol
* C/C=C\OCS.O, ΔE 15 kcal/mol   activation energy 76 kcal/mol
* C=C(C)O.OCS, ΔE 11 kcal/mol   activation energy 78 kcal/mol
* CC=O.COCS, ΔE 16 kcal/mol   activation energy 86 kcal/mol
* C.O=CCOCS, ΔE 15 kcal/mol   activation energy 91 kcal/mol